Calculated reaction path (gas phase, no zero-point energy; machine-learned potential, ±0.6 kcal/mol)

C/C(ON)=C(\P)C(C)C → CC(C)[C@@H](P)[C@]1(C)NO1

Start (Å)
C 0.313 1.984 -1.726
C 0.327 0.699 -0.967
O 0.827 -0.401 -1.638
N 1.764 -0.053 -2.671
C -0.156 0.458 0.269
P -1.045 1.802 1.116
C -0.062 -0.939 0.862
C 0.192 -0.951 2.365
C -1.312 -1.749 0.519
H -0.246 2.736 -1.179
H -0.144 1.835 -2.704
H 1.325 2.344 -1.897
H 2.599 -0.562 -2.399
H 1.398 -0.536 -3.484
H -0.361 1.765 2.353
H -2.127 1.037 1.613
H 0.786 -1.428 0.380
H -0.667 -0.574 2.920
H 1.059 -0.345 2.629
H 0.378 -1.974 2.696
H -2.203 -1.288 0.949
H -1.446 -1.809 -0.560
H -1.235 -2.762 0.916

Saddle point (Å), 75 kcal/mol above the start
C 1.244 2.248 -1.071
C 0.900 0.825 -0.825
O 1.606 -0.140 -1.459
N 0.515 -0.075 -2.510
C -0.218 0.274 -0.140
P -1.489 1.484 0.402
C -0.029 -1.075 0.581
C 0.357 -0.887 2.045
C -1.253 -1.974 0.459
H 0.352 2.864 -1.150
H 1.842 2.332 -1.972
H 1.823 2.614 -0.218
H 1.008 -0.399 -3.350
H -0.426 -0.159 -1.408
H -1.195 1.529 1.783
H -2.552 0.572 0.569
H 0.798 -1.568 0.071
H -0.461 -0.452 2.618
H 1.227 -0.240 2.148
H 0.597 -1.852 2.493
H -2.115 -1.551 0.974
H -1.521 -2.134 -0.586
H -1.045 -2.946 0.908

Product (Å), +2 kcal/mol from the start
C 1.330 1.787 -0.625
C 0.702 0.576 -1.261
O 1.595 -0.336 -1.844
N 0.688 0.511 -2.697
C -0.503 -0.077 -0.603
P -1.760 1.238 -0.195
C -0.117 -1.121 0.467
C 0.606 -0.577 1.693
C -1.329 -1.942 0.892
H 0.647 2.635 -0.681
H 2.248 2.036 -1.154
H 1.566 1.614 0.421
H 1.323 1.237 -3.035
H -0.979 -0.634 -1.415
H -1.317 1.584 1.101
H -2.774 0.379 0.274
H 0.573 -1.797 -0.048
H 0.032 0.211 2.182
H 1.593 -0.188 1.452
H 0.743 -1.379 2.419
H -2.014 -1.354 1.503
H -1.879 -2.316 0.028
H -1.009 -2.797 1.487

Changing bonds at start, saddle and product (Å; atoms numbered as listed): N4–H14 1.01, 1.45, 2.39; C2–N4 2.35, 1.95, 1.44; C5–H14 4.18, 1.36, 1.09